Computed reactant, transition state and product (gas phase, electronic energies; from a machine-learned potential, ±3 kJ/mol)

C=C=C(N)S/C=N/C(C)N → C=C=C=N.CC(N)NC=S

21
reactant, positions in Å
C -3.42 -1.88 2.16
C -2.20 -1.45 1.98
C -0.97 -1.04 1.80
N -0.48 0.17 2.35
S 0.11 -2.13 0.89
C 0.65 -1.07 -0.40
N 0.24 0.12 -0.56
C 0.78 0.91 -1.67
C 1.56 2.07 -1.08
N 1.63 0.15 -2.57
H -4.22 -1.59 1.48
H -3.67 -2.53 2.98
H -0.18 0.75 1.57
H 0.33 -0.01 2.93
H 1.40 -1.54 -1.04
H -0.11 1.30 -2.17
H 2.46 1.69 -0.58
H 1.86 2.76 -1.86
H 0.96 2.60 -0.35
H 2.23 0.77 -3.09
H 1.08 -0.37 -3.24

21
transition state, 121 kJ/mol above the reactant
C -3.23 -2.23 2.60
C -2.21 -1.51 2.19
C -1.19 -0.82 1.78
N -0.74 0.42 1.77
S -0.11 -2.22 0.64
C 0.49 -1.18 -0.55
N 0.24 0.09 -0.61
C 0.81 1.01 -1.60
C 1.63 2.05 -0.86
N 1.59 0.30 -2.59
H -4.14 -2.29 2.01
H -3.20 -2.77 3.54
H -0.24 0.49 0.30
H -0.02 0.56 2.47
H 1.14 -1.59 -1.32
H -0.04 1.50 -2.08
H 2.51 1.57 -0.43
H 1.95 2.84 -1.54
H 1.05 2.49 -0.05
H 2.55 0.60 -2.61
H 1.20 0.36 -3.51

21
product, 47 kJ/mol relative to the reactant
C -2.99 -1.61 2.24
C -2.02 -0.72 2.33
C -1.06 0.10 2.38
N -0.06 0.84 2.29
S 0.13 -2.88 0.41
C 0.33 -1.71 -0.73
N 0.65 -0.43 -0.49
C 0.68 0.59 -1.52
C 1.22 1.87 -0.90
N 1.44 0.09 -2.65
H -3.04 -2.28 1.39
H -3.74 -1.72 3.02
H 0.70 -0.13 0.48
H 0.07 1.46 3.09
H 0.22 -1.92 -1.79
H -0.34 0.77 -1.88
H 2.25 1.72 -0.57
H 1.21 2.67 -1.64
H 0.62 2.18 -0.04
H 2.42 0.06 -2.43
H 1.32 0.70 -3.45

Bond lengths, start to saddle to product (Å; atoms in order): C3–S5 1.79, 2.10, 3.77; N4–H13 1.02, 1.55, 2.19; N7–H13 2.26, 1.10, 1.01


C/C=C/C(O)PN → CC(/C=C/O)PN ([1,3] shift of a group)

17
reactant, positions in Å
C -1.84 2.39 -0.45
C -1.34 1.00 -0.22
C -0.17 0.70 0.35
C 0.34 -0.69 0.52
O 0.76 -0.97 1.86
P 1.78 -0.98 -0.63
N 2.01 -2.66 -0.63
H -1.98 2.58 -1.51
H -1.14 3.13 -0.06
H -2.80 2.54 0.03
H -1.98 0.19 -0.54
H 0.49 1.50 0.68
H -0.45 -1.42 0.31
H 1.49 -0.39 2.06
H 1.02 -0.87 -1.81
H 1.20 -3.26 -0.57
H 2.73 -2.98 -0.01

17
transition state, 157 kJ/mol above the reactant
C -0.82 2.15 -0.90
C -0.93 0.78 -0.31
C -0.51 0.50 0.99
C -0.46 -0.77 1.55
O 0.05 -1.01 2.79
P 1.03 -0.87 -0.55
N 1.90 -1.94 -1.54
H -0.61 2.11 -1.96
H -0.03 2.72 -0.42
H -1.75 2.71 -0.78
H -1.62 0.10 -0.79
H 0.09 1.27 1.48
H -1.11 -1.57 1.23
H 0.64 -0.29 3.03
H -0.18 -1.53 -0.80
H 1.53 -2.74 -2.02
H 2.90 -1.83 -1.64

17
product, -17 kJ/mol relative to the reactant
C -0.14 1.56 -0.92
C -0.14 0.17 -0.29
C -0.31 0.23 1.20
C -1.18 -0.52 1.87
O -1.37 -0.54 3.22
P 1.47 -0.69 -0.63
N 1.37 -0.93 -2.31
H 0.02 1.49 -2.00
H 0.66 2.17 -0.50
H -1.09 2.06 -0.74
H -0.95 -0.43 -0.72
H 0.34 0.91 1.74
H -1.85 -1.21 1.37
H -0.73 0.06 3.62
H 1.04 -1.94 -0.12
H 0.71 -1.59 -2.68
H 2.26 -1.00 -2.78

Changing bonds at start, saddle and product (Å; atoms numbered as listed): C4–P6 1.87, 2.58, 3.64; C2–P6 3.72, 2.58, 1.85


CCO[C@H](COC=O)[C@@H](C)N → C=C(OCC)C(C)N.O=CO (loss of formic acid)

26
reactant, positions in Å
C 0.54 1.18 3.13
C 0.69 1.08 1.64
O -0.21 0.08 1.18
C -0.19 -0.14 -0.21
C -1.63 -0.19 -0.66
O -2.28 1.06 -0.41
C -2.09 2.00 -1.34
O -1.44 1.88 -2.34
C 0.57 -1.43 -0.54
C 0.43 -1.85 -2.00
N 1.97 -1.24 -0.15
H 1.21 1.95 3.53
H -0.48 1.45 3.40
H 0.78 0.23 3.60
H 1.71 0.80 1.37
H 0.45 2.03 1.16
H 0.31 0.69 -0.72
H -2.18 -0.92 -0.07
H -1.72 -0.42 -1.72
H -2.63 2.91 -1.06
H 0.17 -2.21 0.11
H 0.68 -1.02 -2.66
H 1.10 -2.67 -2.22
H -0.58 -2.17 -2.25
H 2.44 -0.66 -0.83
H 2.45 -2.13 -0.15

26
transition state, 233 kJ/mol above the reactant
C 0.57 0.97 3.22
C 0.65 0.82 1.73
O -0.27 -0.21 1.36
C -0.45 -0.43 -0.01
C -1.79 -0.40 -0.40
O -2.25 1.40 -1.27
C -1.26 2.16 -1.30
O -0.06 1.77 -1.40
C 0.53 -1.43 -0.65
C 0.10 -1.86 -2.05
N 1.87 -0.85 -0.61
H 1.26 1.75 3.56
H -0.44 1.25 3.53
H 0.83 0.04 3.72
H 1.65 0.54 1.41
H 0.37 1.75 1.22
H -0.18 0.61 -0.70
H -2.54 -0.15 0.33
H -2.12 -0.86 -1.32
H -1.44 3.24 -1.20
H 0.55 -2.30 0.01
H -0.05 -0.99 -2.69
H 0.88 -2.47 -2.49
H -0.82 -2.45 -2.04
H 1.92 -0.07 -1.26
H 2.55 -1.53 -0.93

26
product, 15 kJ/mol relative to the reactant
C 0.01 0.53 3.69
C -0.53 0.66 2.29
O -0.01 -0.43 1.53
C -0.39 -0.52 0.24
C -1.24 0.31 -0.37
O -0.74 2.74 -2.78
C 0.45 2.62 -2.66
O 1.07 1.85 -1.77
C 0.34 -1.66 -0.43
C -0.36 -2.16 -1.69
N 1.73 -1.25 -0.65
H -0.35 1.35 4.31
H -0.30 -0.41 4.14
H 1.10 0.56 3.68
H -0.22 1.59 1.82
H -1.62 0.62 2.28
H 0.39 1.41 -1.23
H -1.73 1.13 0.13
H -1.51 0.14 -1.40
H 1.17 3.15 -3.29
H 0.36 -2.47 0.30
H -0.39 -1.39 -2.46
H 0.19 -3.01 -2.10
H -1.39 -2.48 -1.48
H 1.78 -0.57 -1.39
H 2.28 -2.05 -0.94

Bond lengths, start to saddle to product (Å; atoms in order): C4–H17 1.10, 1.28, 2.54; C5–O6 1.44, 2.05, 3.45; O8–H17 2.66, 1.36, 0.98